Lowest calculated barriers found (gas phase, electronic energies)

From CCC(C)(C)C1(O)NO1

| product | reaction energy (eV) | barrier (eV) | kind |
|---|---|---|---|
| CCC(C)(C)/C(O)=[NH+]/[O-] | -0.32 ± 0.03 | 1.61 ± 0.03 | ring opening |
| CCC(C)(C)C(=O)NO | -0.88 ± 0.03 | 1.86 ± 0.03 |  |
| CCC(C)(C)C(=O)ON | -0.89 ± 0.03 | 1.99 ± 0.03 |  |
| CC1(C)CCOC1(N)O | -2.13 ± 0.03 | 2.89 ± 0.09 |  |